Isomers by computed energy, kcal/mol (electronic energies, gas phase; best shapes found)

[C-]#[N+]C=C=C=O  0.0
C#[N+][C-]=C=C=O  36.0 ± 2.0
O=C=C1C2=NC12  47.8 ± 0.4